Computed reactions and their energies (gas phase, electronic energies; reactants and products apart; from a machine-learned potential, ±2 kJ/mol)

Reactions of B[C@@H]1NC[C@H]1C.COC(N)=C=O

| product | reaction energy (kJ/mol) | kind |
|---|---|---|
| BO/C(=C(/N)OC)[C@@H]1NC[C@H]1C | -272 |  |
| B[C@@H]1NC[C@](O)(C(=N)OC)[C@H]1C | -270 |  |

Reactions of C=NCC(=N)C=N

| product | reaction energy (kJ/mol) | kind |
|---|---|---|
| C#N.C=C(N)C=N | 13 | loss of hydrogen cyanide |
| C=NCC1(N)C=N1 | 109 |  |
| C=NCNC=C=N | 98 | [3,3] sigmatropic shift |
| N=C1C=NCNC1 | -51 |  |

Reactions of CCO/C(Br)=N/CO

| product | reaction energy (kJ/mol) | kind |
|---|---|---|
| C=C.O=C(Br)NCO | -3 | loss of ethylene |
| C=O.CCOC(=N)Br | 66 | loss of formaldehyde |
| C=NC(O)(Br)OCC | 15 | [1,3] shift of a group |
| C=C.OC/N=C(/O)Br | 81 | loss of ethylene |

Reactions of CC#CCC1(O)OS1

| product | reaction energy (kJ/mol) | kind |
|---|---|---|
| CC#CCC(=O)OS | -78 |  |
| CC#CCC(=O)SO | -101 |  |
| CC#CC.O=C1OS1 | 49 |  |

Reactions of C=C(C)[C@@]1(Cl)C(=O)[C@H]1O

| product | reaction energy (kJ/mol) | kind |
|---|---|---|
| C=C(C)/C(Cl)=C(\O)C=O | -143 |  |
| CC1=C(Cl)C(O)C(=O)C1 | -208 | [1,3] shift of a group |

Reactions of C=C1NC1(N)S.N=C1CNN1S

| product | reaction energy (kJ/mol) | kind |
|---|---|---|
| C[C@@]1(SN2NCC2=N)N[C@@]1(N)S | -158 | addition |